Calculated barriers (gas phase, electronic energies; closed-shell steps only)

Start: C=CCC1=CC(=O)C=CC1([O-])OO

| product | barrier (kcal/mol) |
|---|---|
| C=CCC1(OO)C=C([O-])C=CC1=O | 16.7 ± 0.5 |
| C=CC/C([O-])=C/C(=O)/C=C\C(=O)O | 37.5 ± 2.1 |
| C=CC/C=C/C(=O)/C=C\C(=O)O[O-] | 46.1 ± 0.5 |

Start: CCNN1C=C(C)CC1=S

| product | barrier (kcal/mol) |
|---|---|
| CCNN1C=C(C)[C@H]2S[C@H]21 | 51.5 ± 0.7 |
| CC1=CN=C(S)C1.CC=N | 51.9 ± 0.7 |
| CCN[N+]1=CC(C)=CC1[S-] | 52.5 ± 0.7 |
| CC1C=NC(=S)C1.CC=N | 57.8 ± 0.8 |
| CCNn1cc(C)cc1S | 59.5 ± 0.7 |

Start: C=CC1=CN(N)CC=N1

| product | barrier (kcal/mol) |
|---|---|
| C=C/N=C(C=C)\C=N\N | 31.9 ± 0.6 |
| C=CC1=NC(N)CN=C1 | 40.5 ± 2.1 |
| NN1C[C@H]2CC=C3[C@@H]1N32 | 86.3 ± 0.7 |

Start: C[C@H]1CN[C@@H](O)OC1

| product | barrier (kcal/mol) |
|---|---|
| CC(CO)CNC=O | 39.0 ± 0.6 |
| CC1CN=COC1.O | 46.5 ± 0.6 |
| CC(CO)C/N=C\O | 59.0 ± 0.6 |
| CC(CO)C/N=C/O | 62.2 ± 0.6 |